Addition, calculated barrier and reaction energy (electronic energies, gas phase; relative to separate molecules; closed-shell steps only; ±0.8 kcal/mol)

barrier, reaction energy in kcal/mol
- C=C(C=O)ON.N#CC(Br)Br → NOC(=C=O)C/N=C/C(Br)Br: 53.5, 2.8
- CC(C=O)NO.COSC#CCl → COS/C=C(\Cl)ONC(C)C=O: 38.5, -38.5
- ClC1=CCNN1.NC1=CC1(O)O → N[C@@H]1[C@@H]([C@@H]2CNN=C2Cl)C1(O)O: 26.7, -52.9
- N=C1C=CC1Br.N=C1CC=C1Cl → N=C1C[C@@H]([C@]2(Cl)C=CC2=N)[C@@H]1Br: 35.2, -28.4
- CC1=C(F)NC1.OC1C=C1CS → C[C@@]1([C@@]2(CS)C[C@@H]2O)CN=C1F: 20.3, -57.8
- N=C1C=CC1Br.N=C1CC=C1Cl → N=C1C(Br)=C[C@@H]1N[C@@H]1CC=C1Cl: 47.8, -11.4
- C1=NCCCS1.C=CO/C=N/C → C=COC(N=C)N1CCCSC1: 46.5, -4.6
- CNC(C)NN1NO1.O=C1OC1=C=S → CN[C@@H](C)N(N1NO1)[C@]1(O)OC1=C=S: 34.3, -9.0
- COCC(P)P.CSSC1C=C1 → CO[C@@H](C(P)P)[C@H]1C[C@@H]1SSC: 74.2, -51.3
- NCOC(=O)Cl.NN/C=C(/N)S → N=C(S)[C@@H](NN)[C@@](O)(Cl)OCN: 35.1, -5.2